Computed reactions, easiest found (gas phase, electronic energies; relative to separate molecules; products apart, ions in contact; ±0.6 kcal/mol)

CC(O)(Cl)CN.S=C/C=C/Cl

| product | barrier (kcal/mol) | reaction energy (kcal/mol) | kind |
|---|---|---|---|
| C[C@@](O)(Cl)CN[C@@H](Cl)CC=S | 42 | -15 | addition |
| C[C@@](O)(Cl)CN[C@@H](C=S)CCl | 60 | -11 | addition |

---

COC(C)(C)N

| product | barrier (kcal/mol) | reaction energy (kcal/mol) | kind |
|---|---|---|---|
| CC(C)=N.CO | 54 | 15 | loss of methanol |
| C=C(C)N.CO | 58 | 18 | loss of methanol |
| CC(C)=O.CN | 75 | 6 | loss of methylamine |
| C=C(C)OC.N | 75 | 16 | loss of ammonia |
| C.COC(C)=N | 91 | 6 | loss of methane |

---

C=C1O[C@@H](Br)C[C@@H]1OC

| product | barrier (kcal/mol) | reaction energy (kcal/mol) | kind |
|---|---|---|---|
| Br.C=C1OC=CC1OC | 40 | 22 | loss of hydrogen bromide |
| C=O.CC1=CCC(Br)O1 | 49 | 7 | loss of formaldehyde |
| C=C(Br)C(CC=O)OC | 60 | 4 |  |
| C#C[C@H](C[C@@H](O)Br)OC | 89 | 25 |  |

---

CC/C=C(/N)S.FNC1C=N1

| product | barrier (kcal/mol) | reaction energy (kcal/mol) | kind |
|---|---|---|---|
| CC[C@@H](C(N)=S)[C@@H]1N[C@H]1NF | 13 | -51 | addition |
| C/C=C\[C@@](N)(S)N1C[C@@H]1NF | 29 | -23 | addition |
| C/C=C\[C@@](N)(S)[C@@H]1N[C@H]1NF | 33 | -27 | addition |
| CC/C=C(\S)N[C@@H]1N[C@H]1NF | 36 | -28 | addition |

---

CCNCCC(C)=S

| product | barrier (kcal/mol) | reaction energy (kcal/mol) | kind |
|---|---|---|---|
| C=C(C)S.C=NCC | 34 | 23 |  |
| CC[NH2+]C/C=C(/C)[S-] | 41 | 8 | [1,3] hydrogen shift |
| C=C(S)CCNCC | 59 | 4 | [1,3] hydrogen shift |
| CCNC/C=C(/C)S | 63 | 3 | [1,3] hydrogen shift |
| CCN1CCC(C)S1 | 64 | -4 |  |
| C.CCN1CCC1=S | 87 | 5 | loss of methane |

---

C=C1CC[C@@H](C)[C@]1(N)F

| product | barrier (kcal/mol) | reaction energy (kcal/mol) | kind |
|---|---|---|---|
| C=C1CCC(C)C1=N.F | 40 | 13 | loss of hydrogen fluoride |
| C[C@@H]1CC[C@]2(C)N[C@]12F | 70 | 12 |  |
| C=CCCC(C)C(=N)F | 97 | 13 |  |
| C=C(CCCC)C(=N)F | 102 | 9 |  |

---

CN(C)[SiH2]Cl.[CH2-][S+](C)C

| product | barrier (kcal/mol) | reaction energy (kcal/mol) | kind |
|---|---|---|---|
| CN(C)[SiH2]C[S+](C)C.[Cl-] | 7 | -11 | substitution at silicon |

---

CCC(=C=NC=N)C=O

| product | barrier (kcal/mol) | reaction energy (kcal/mol) | kind |
|---|---|---|---|
| C#N.CCC(C#N)C=O | 28 | -11 | loss of hydrogen cyanide |
| CCC(=C=O)/C=N/C=N | 41 | -10 | [1,3] hydrogen shift |
| CC/C(C#N)=C/OC=N | 46 | -17 | [1,5] shift of a group |